Computed reactions and their energies (gas phase, no zero-point energy; reactants and products apart; closed-shell steps only)

Reactions of C=C1C=C=C(O)SC1

| product | reaction energy (kJ/mol) |
|---|---|
| C=C1C=CC(=O)SC1 | -215 ± 2 |
| CC12C=C1C(=O)SC2 | -19 ± 2 |
| C=C(C=C=C=O)CS | -37 ± 2 |
| C#CC(O)=S.C=C=C | 118 ± 2 |
| C=C(C=C=C=S)CO | -14 ± 2 |

Reactions of C=C=C(OS)OOC

| product | reaction energy (kJ/mol) |
|---|---|
| C=CC(=O)OS.C=O | -377 ± 2 |

Reactions of CC1=C(N(C)C)C(Br)OCC1

| product | reaction energy (kJ/mol) |
|---|---|
| C/C(CCBr)=C(/C=O)N(C)C | 28 ± 3 |
| C=C(C)/C(=C\Br)N(C)C.C=O | 152 ± 3 |
| C/N=C1/C(Br)OCCC1(C)C | -15 ± 3 |
| CC(CC=O)/C(=C\Br)N(C)C | 38 ± 3 |
| CC1=C(N(C)C)[C-](Br)[OH+]CC1 | 316 ± 3 |

Reactions of C=C(B(C#N)OC=S)C(C)C

| product | reaction energy (kJ/mol) |
|---|---|
| C=C(BC#N)C(C)C.O=C=S | 72 ± 3 |
| CC(C)=C1CSCOB1C#N | -57 ± 3 |

Reactions of C/C(Cl)=N/N(C)C

| product | reaction energy (kJ/mol) |
|---|---|
| C=C(Cl)NN(C)C | 45 ± 2 |
| C=NC.CC(=N)Cl | -12 ± 2 |

Reactions of CC1C=NC=CO1

| product | reaction energy (kJ/mol) |
|---|---|
| C/C=C\N=C/C=O | 33 ± 2 |
| CC1=CN=CCO1 | -9 ± 2 |
| C[C-]1C=NCC=[O+]1 | 133 ± 2 |
| C=C/C=N\CC=O | 35 ± 2 |
| CC1=[O+][CH-]C=NC1 | 125 ± 2 |
| C1=N[C@H]2C[C@H]2OC1 | 74 ± 2 |

Reactions of CCC#CC1=NSC(=O)CO1

| product | reaction energy (kJ/mol) |
|---|---|
| CCC#CC1=NSCC(=O)O1 | -36 ± 3 |
| CC=C=C=C1NSC(=O)CO1 | 92 ± 3 |
| CCC#CC1=NSC(O)=CO1 | 85 ± 3 |
| CCC=C=C1N=[S+]C([O-])=CO1 | 216 ± 9 |
| O=C1COC(=C=C2CC2)NS1 | 149 ± 3 |
| C=C=C(C)C1=NSC(=O)CO1 | -23 ± 3 |
| CCC1=C=C(N=S)OCC1=O | 173 ± 9 |

Reactions of CC(C=N)NSS

| product | reaction energy (kJ/mol) |
|---|---|
| CC(C=N)[NH2+]S[S-] | 63 ± 2 |
| C[C@H]1[C@@H](N)N1SS | 70 ± 2 |

Reactions of C=C1OC(NS)CC1=N

| product | reaction energy (kJ/mol) |
|---|---|
| C=C1OC(N[S-])CC1=[NH2+] | 114 ± 9 |
| CC(=O)C(=N)C/C=N/S | -8 ± 3 |
| C=C(O)C(=N)C/C=N/S | 27 ± 3 |
| C=C(C#N)OC(C)NS | 28 ± 3 |

Reactions of CP/C=C/CO.NSC1=CCN1

| product | reaction energy (kJ/mol) |
|---|---|
| CPC[C@H](CO)[C@H]1CN=C1SN | -162 ± 4 |
| CP[C@H](CCO)[C@@H]1CN=C1SN | -154 ± 4 |

Reactions of C[C@H]1OC(N=N)=C([SiH2]O)[C@@H]1C

| product | reaction energy (kJ/mol) |
|---|---|
| C[C@@H](O)[C@@H](C)C#C[SiH2]O.N#N | -127 ± 3 |
| C[C@@H]1[C@@H](C)OC2=NN[Si@@H](O)[C@@H]21 | -155 ± 3 |
| C[C@H]1O/C(=N\N)[C@]2([SiH2]O)C[C@H]12 | -24 ± 3 |

Reactions of C/C(O)=C\CN.NC=C=C=O

| product | reaction energy (kJ/mol) |
|---|---|
| C/C(O)=C\CNC(N)C=C=O | -86 ± 3 |